Isomers by computed energy, kJ/mol (electronic energies, gas phase; best shapes found; from a machine-learned potential)

| isomer | energy |
|---|---|
| C=C(C)/C(CN)=C(/C)C=C=O | 0 |
| CC1=C=C(O)CC(C)=C1CN | 89 ± 3 |
| C=C(C)/C(CN)=C(/C)C#CO | 130 ± 3 |
| CC(C)=C1[C@@H](N)[C@]1(C)C#CO | 194 ± 3 |

---

| isomer | energy |
|---|---|
| C=C(Cl)C(C)=O | 0 |
| C=C(O)C(=C)Cl | 42 ± 2 |
| CC1=C(Cl)CO1 | 113 ± 2 |

---

| isomer | energy |
|---|---|
| CC(=O)C1OCCCP1 | 0 |
| C[C@@]1(O)[C@@H]2CCO[C@H]1P2 | 61 ± 3 |
| C/C(O)=C/OCCC=P | 127 ± 3 |

---

| isomer | energy |
|---|---|
| Nc1ccc(N2C(=O)CC(=O)NC2=O)cc1 | 0 |
| Nc1ccc(N2C(=O)CC(=O)N=C2O)cc1 | 74 ± 5 |
| N=C1C=CC(N2C(=O)CC(=O)NC2=O)=CC1 | 116 ± 5 |

---

| isomer | energy |
|---|---|
| O=C1NCCC1CNS | 0 |
| NCCC1CN(S)C1=O | 78 ± 3 |
| NCCC1C[SH+]N=C1[O-] | 126 ± 3 |
| NCCC(=C=O)CNS | 151 ± 3 |
| NCCC1=C(O)N(S)C1 | 205 ± 3 |

---

| isomer | energy |
|---|---|
| C=C1CC(C)CO[SiH2]S1 | 0 |
| CC(=S)[C@@H]1[SiH2]OC[C@H]1C | 52 ± 3 |
| C=C(S)[C@@H]1[SiH2]OC[C@H]1C | 80 ± 3 |